Calculated reactions, lowest barriers found (gas phase, electronic energies; products in contact; machine-learned potential, ±0.6 kcal/mol)

From [NH2+]=C(CCO)CC1CC1

| product | barrier (kcal/mol) | reaction energy (kcal/mol) |
|---|---|---|
| C=CC(=[NH2+])CC1CC1.O | 51.0 | 4.1 |
| N=C(CC[OH2+])CC1CC1 | 52.7 | 43.3 |
| C1=CC1.C=C([NH3+])CCO | 77.0 | 58.5 |
| CC1CC1.[NH+]#CCCO | 92.9 | 45.5 |
| CC1CC1.[NH2+]=C1CCO1 | 98.8 | 24.6 |

From [NH2+]=CCc1cccs1

| product | barrier (kcal/mol) | reaction energy (kcal/mol) |
|---|---|---|
| N=CCC1C=CC=[S+]1 | 27.2 | 20.8 |
| N=CCC1=[S+]CC=C1 | 46.2 | 18.3 |
| N/C=C\C1C=CC=[S+]1 | 48.8 | 24.3 |
| N=CCC1=[S+]C=CC1 | 74.2 | 25.2 |

From COC(=[NH2+])Cc1ccc(Cl)cc1

| product | barrier (kcal/mol) | reaction energy (kcal/mol) |
|---|---|---|
| COC1=[NH+]C2(C=CC(Cl)=CC2)C1 | 50.9 | 41.0 |
| C[OH+]C(=N)Cc1ccc(Cl)cc1 | 59.9 | 44.0 |
| CO/C(N)=C/C1C=C[C+](Cl)C=C1 | 67.8 | 54.1 |
| CO/C=[NH+]/Cc1ccc(Cl)cc1 | 93.9 | 13.1 |